[4+2] cycloaddition, calculated (gas phase, no zero-point energy; relative to separate molecules; ±0.8 kcal/mol)

barrier, reaction energy in kcal/mol
C=C=C=NC=S.CN=C=CCCl>>C=C=C1N=CSC(CCl)/C1=N\C  17.1  -59.7
C/C=C/CCl.C1=CCC=C1>>C[C@H]1[C@H](CCl)[C@H]2C=C[C@@H]1C2  19.8  -27.9
C1=CCC=C1.CC/C=C/CCl>>CC[C@H]1[C@H](CCl)[C@@H]2C=C[C@H]1C2  20.7  -28.9
OB(O)/C=C/CCl.c1ccoc1>>OB(O)[C@H]1[C@H](CCl)[C@H]2C=C[C@@H]1O2  23.1  -10.2
C=CC(=C)C.FC/C=C\CCl>>CC1=CC[C@H](CCl)[C@H](CF)C1  23.6  -47.0
C=CC(=C)OC.ClC/C=C\Br>>COC1=CC[C@H](Br)[C@H](CCl)C1  25.1  -49.6